Isomers, calculated energies in kcal/mol (gas phase, no zero-point energy; best shapes found; from a machine-learned potential, ±0.6 kcal/mol)

CCC(C)(O)C(C)=N  0.0
C=C(O)C(C)(N)CC  4.4
C[C@@H]1[C@@](C)(N)[C@]1(C)O  16.1